Calculated reactions, lowest barriers found (gas phase, electronic energies; relative to separate molecules; products apart, ions in contact; closed-shell steps only)

Start: C=C(C(C)=O)C1(C)COC1

| product | barrier (kcal/mol) | reaction energy (kcal/mol) | kind |
|---|---|---|---|
| C=C(O)C(=C)C1(C)COC1 | 69.3 ± 0.4 | +12.2 ± 0.4 | [1,3] hydrogen shift |
| C=C(C)C(=C)C(C)=O.C=O | 70.8 ± 0.4 | +9.5 ± 0.4 | retro-[2+2] cycloaddition |
| C=C=C(C)COCC(C)=O | 84.3 ± 0.4 | +12.6 ± 0.4 |  |

---

Start: CC[C@@H]1O[C@H]([SiH3])CS1

| product | barrier (kcal/mol) | reaction energy (kcal/mol) | kind |
|---|---|---|---|
| CCC1O[SiH2]CCS1 | 59.4 ± 0.6 | -41.4 ± 0.6 |  |
| CCC=O.[SiH3]C1CS1 | 63.3 ± 0.6 | +18.7 ± 0.6 |  |
| CC[C@@H]1[OH+][C@H]([SiH2-])CS1 | 65.2 ± 0.6 | +64.8 ± 0.6 | [1,3] hydrogen shift |
| C/C=C/SCC(O)[SiH3] | 67.7 ± 0.7 | +12.8 ± 0.6 |  |
| C/C=C/OC([SiH3])CS | 71.0 ± 0.6 | +20.0 ± 0.6 |  |
| CCC(O)S/C=C/[SiH3] | 75.1 ± 0.6 | +5.4 ± 0.6 |  |
| C[C@@H]1CO[C@H]([SiH3])CS1 | 100.5 ± 0.6 | +1.5 ± 0.6 |  |

---

Start: O=C1CC=C=COS1

| product | barrier (kcal/mol) | reaction energy (kcal/mol) | kind |
|---|---|---|---|
| O=CC1=CCC(=O)S1 | 30.0 ± 2.1 | -62.7 ± 0.6 | [1,3] shift of a group |
| C#CC1OSC(=C)O1 | 48.5 ± 0.6 | +11.5 ± 0.6 | [3,3] sigmatropic shift |
| O=C=CC=C=COS | 57.9 ± 0.6 | +12.3 ± 0.6 |  |
| OC1=CC=C=COS1 | 74.1 ± 0.6 | +12.1 ± 0.6 | [1,3] hydrogen shift |

---

Start: NC(O)C=O.N[C@@]12CS[C@@H]1C2

| product | barrier (kcal/mol) | reaction energy (kcal/mol) | kind |
|---|---|---|---|
| N[C@H](O)[C@@H](O)N[C@@]12CS[C@@H]1C2 | 29.9 ± 0.8 | -16.9 ± 0.8 | addition |

---

Start: CCC1=C[C@@H](O)[C@H](F)CO1

| product | barrier (kcal/mol) | reaction energy (kcal/mol) | kind |
|---|---|---|---|
| CC[C@@]12C[C@@H](O1)[C@H](F)CO2 | 62.1 ± 0.7 | +11.9 ± 0.7 |  |
| CC/C(=C/C=O)OCCF | 97.9 ± 0.7 | +14.8 ± 0.7 |  |

---

Start: C[C@@H]1C2=NO[C@@]1(C)C(=O)N2

| product | barrier (kcal/mol) | reaction energy (kcal/mol) | kind |
|---|---|---|---|
| CC1=C([O-])[NH+]=C(N=O)C1C | 17.0 ± 2.2 | -28.4 ± 2.2 | ring opening |
| C[C@@H]1C2=NC(=O)[C@]1(C)ON2 | 47.2 ± 2.2 | +0.5 ± 2.1 | [1,3] hydrogen shift |
| C[C@@H]1C2=NO[C@@]1(C)C(O)=N2 | 57.2 ± 2.1 | +12.9 ± 2.1 | [1,3] hydrogen shift |

---

Start: CC/C(C)=C(\F)C(C)=O

| product | barrier (kcal/mol) | reaction energy (kcal/mol) | kind |
|---|---|---|---|
| C=C(CC)/C(F)=C(/C)O | 34.6 ± 0.6 | +12.9 ± 0.6 | [1,5] hydrogen shift |
| C=C(O)/C(F)=C(\C)CC | 68.0 ± 0.6 | +12.6 ± 0.6 | [1,3] hydrogen shift |
| C/C=C(C)\C(F)=C(\C)O | 68.5 ± 0.6 | +10.0 ± 0.6 | [1,5] hydrogen shift |

---

Start: CC#COP(N)CC

| product | barrier (kcal/mol) | reaction energy (kcal/mol) | kind |
|---|---|---|---|
| CC=C=O.CCP=N | 38.7 ± 0.6 | +16.1 ± 0.6 |  |
| C/C=P\N.CC=C=O | 40.4 ± 0.6 | +12.0 ± 0.6 |  |
| CCP(N)C(C)=C=O | 41.2 ± 0.6 | -18.4 ± 0.6 | [1,3] shift of a group |
| C/C=P/N.CC#CO | 61.1 ± 0.6 | +41.8 ± 0.6 |  |

---

Start: CC[C@@H](C)[C@@]1(C)C=CC1

| product | barrier (kcal/mol) | reaction energy (kcal/mol) | kind |
|---|---|---|---|
| C=C/C=C(\C)C(C)CC | 38.9 ± 0.4 | -11.1 ± 0.4 | ring opening |
| C=C/C=C(/C)C(C)CC | 39.1 ± 0.4 | -12.1 ± 0.4 | ring opening |
| C=CCC.CC1=CCC1 | 62.4 ± 0.4 | +23.0 ± 0.4 |  |

---

Start: C[C@@H](S)C[Si@@]1(C)CN1

| product | barrier (kcal/mol) | reaction energy (kcal/mol) | kind |
|---|---|---|---|
| CC(S)/C=[Si](\C)CN | 55.9 ± 0.6 | +22.7 ± 0.6 |  |
| [CH]N[Si@@H](C)C[C@@H](C)S | 57.4 ± 0.6 | +22.7 ± 0.6 |  |
| CC(S)/C=[Si](/C)CN | 58.1 ± 0.6 | +23.0 ± 0.6 |  |
| C/C=C/[Si]1(C)CN1.S | 63.0 ± 0.6 | +19.4 ± 0.6 | loss of hydrogen sulfide |
| CC(C)S[Si]1(C)CN1 | 66.3 ± 0.6 | -17.7 ± 0.6 |  |
| CC(C)[S-].C[Si]1=[NH+]C1 | 78.7 ± 0.6 | +77.5 ± 0.6 |  |

---

Start: CC(C)(C#CCC=O)CN

| product | barrier (kcal/mol) | reaction energy (kcal/mol) | kind |
|---|---|---|---|
| C=N.CC(C)=C=CCC=O | 50.6 ± 0.7 | +22.9 ± 0.7 |  |
| CC(C)(CN)c1ccco1 | 58.8 ± 0.7 | -32.9 ± 0.7 |  |
| CC1(C)/C(=C\CC=O)C1N | 70.0 ± 0.7 | +5.4 ± 0.7 |  |

---

Start: CCC(=O)C#CSC

| product | barrier (kcal/mol) | reaction energy (kcal/mol) | kind |
|---|---|---|---|
| C=C.CSC=C=C=O | 52.8 ± 0.6 | +26.2 ± 0.6 | loss of ethylene |
| CCC([C]SC)=C=O | 62.9 ± 0.6 | +23.9 ± 0.6 | [1,2] shift of a group |
| CCC(=O)C(C)=C=S | 62.9 ± 0.6 | -20.6 ± 0.6 | [1,3] shift of a group |
| C/C=C(/O)C#CSC | 67.9 ± 0.6 | +9.4 ± 0.6 | [1,3] hydrogen shift |
| CCC(=C=C=S)OC | 68.4 ± 0.7 | +6.4 ± 0.6 | [1,5] shift of a group |
| CCC#CC(=O)SC | 72.5 ± 0.6 | -6.1 ± 0.6 | [1,3] shift of a group |